Lowest calculated barriers found (gas phase, electronic energies; reactants and products apart; from a machine-learned potential, ±0.7 kcal/mol)

reactant: NC1=CC/C1=C/O
product: C=CC(N)=C=CO
reaction energy: 6.2 kcal/mol
barrier: 41.6 kcal/mol

reactant: NC1=CC/C1=C/O
product: NC1=CCC1C=O
reaction energy: -8.8 kcal/mol
barrier: 82.5 kcal/mol

* * *

reactant: C[C@H](S)O[C@](C)(N)NCO
product: CC(N)(O)NCO.CC=S
reaction energy: 12.4 kcal/mol
barrier: 38.5 kcal/mol

reactant: C[C@H](S)O[C@](C)(N)NCO
product: CC(=N)OC(C)S.NCO
reaction energy: 6.7 kcal/mol
barrier: 52.2 kcal/mol

reactant: C[C@H](S)O[C@](C)(N)NCO
product: C=COC(C)(N)NCO.S
reaction energy: 19.5 kcal/mol
barrier: 55.6 kcal/mol

reactant: C[C@H](S)O[C@](C)(N)NCO
product: C=N[C@@](C)(N)O[C@H](C)S.O
reaction energy: 12.8 kcal/mol
barrier: 59.0 kcal/mol

* * *

reactant: C=C/C(P)=C/O.C=CC/C=C\Br
product: C=CC[C@H]1[C@@H](Br)CC=C(P)[C@@H]1O
reaction energy: -41.6 kcal/mol
barrier: 28.0 kcal/mol

reactant: C=C/C(P)=C/O.C=CC/C=C\Br
product: C=CCC[C@H](Br)[C@H](O)C(=P)C=C
reaction energy: -20.1 kcal/mol
barrier: 31.7 kcal/mol

reactant: C=C/C(P)=C/O.C=CC/C=C\Br
product: C=C/C=C/[C@H](Br)[C@H](C)/C(P)=C/O
reaction energy: -24.8 kcal/mol
barrier: 33.5 kcal/mol

reactant: C=C/C(P)=C/O.C=CC/C=C\Br
product: C=CCC(CBr)P/C(C=C)=C\O
reaction energy: -29.4 kcal/mol
barrier: 66.1 kcal/mol

reactant: C=C/C(P)=C/O.C=CC/C=C\Br
product: C=CCCC(Br)P/C(C=C)=C\O
reaction energy: -27.5 kcal/mol
barrier: 72.4 kcal/mol